Easiest reactions found, calculated (electronic energies, gas phase; reactants and products apart; ±0.5 kcal/mol)

product, barrier, reaction energy (kcal/mol)

From CSC(=O)CBr.[SiH4]
CSC(CBr)O[SiH3]	40.2	-30.9  (addition)
CS[SiH3].O=CCBr	43.9	-8.9